Computed reactant, transition state and product (electronic energies, gas phase; from a machine-learned potential, ±0.02 eV)

CC1C[SiH2]/C1=C1/CN1 → CC1C#CCN[SiH2]C1

Reactant (Å):
C -0.1 -0.5 1.9
C -0.0 -1.0 0.4
C 1.4 -1.7 0.1
Si 1.5 -0.6 -1.4
C 0.0 0.1 -0.6
C -0.8 1.1 -0.7
C -1.9 1.9 -0.3
N -1.1 2.2 -1.5
H 0.7 0.1 2.1
H -0.1 -1.4 2.6
H -1.0 0.0 2.0
H -0.8 -1.7 0.2
H 1.3 -2.8 -0.0
H 2.1 -1.5 0.8
H 1.3 -1.3 -2.7
H 2.7 0.2 -1.6
H -3.0 1.6 -0.5
H -1.8 2.5 0.6
H -0.5 3.0 -1.4

Transition state (Å), 2.12 eV above it:
C 0.1 -1.0 2.4
C -0.1 -1.2 0.9
C 1.2 -1.5 0.1
Si 0.8 -0.1 -1.3
C -0.5 0.1 0.2
C -1.1 1.1 -0.3
C -1.6 2.1 -1.2
N -0.4 1.8 -2.0
H 0.8 -0.2 2.6
H 0.5 -1.9 2.8
H -0.8 -0.7 2.9
H -0.8 -1.9 0.7
H 1.3 -2.6 -0.2
H 2.1 -1.2 0.6
H 0.3 -0.8 -2.5
H 1.9 0.8 -1.4
H -2.5 1.8 -1.7
H -1.7 3.1 -0.8
H 0.3 2.5 -1.6

Product (Å), at -1.20 eV:
C -0.1 -1.3 2.4
C -0.3 -1.1 0.9
C 1.0 -0.8 0.2
Si 0.7 -0.0 -1.6
C -1.1 0.1 0.6
C -1.4 1.1 -0.0
C -1.1 2.1 -1.1
N 0.2 1.6 -1.6
H 0.4 -0.4 2.9
H 0.6 -2.2 2.6
H -1.0 -1.5 2.9
H -0.7 -2.0 0.5
H 1.6 -1.7 0.1
H 1.6 -0.1 0.7
H -0.2 -1.0 -2.2
H 2.0 -0.0 -2.3
H -1.9 2.1 -1.8
H -1.0 3.1 -0.6
H 0.6 2.2 -2.3

Changing bonds at start, saddle and product (Å; atoms numbered as listed): Si4–C5 1.85, 1.89, 2.82; C6–N8 1.40, 1.96, 2.31; Si4–N8 3.89, 2.36, 1.73